Calculated reaction path (gas phase, electronic energies; machine-learned potential, ±2 kJ/mol)

FCC1NCCN1 → C1=NCCNC1.F (loss of hydrogen fluoride)

Start (Å)
F -0.8 2.0 -1.9
C -0.2 0.7 -1.7
C -0.8 0.0 -0.5
N -0.6 0.8 0.8
C 0.7 0.4 1.2
C 0.7 -1.1 0.9
N -0.2 -1.2 -0.3
H 0.9 0.8 -1.6
H -0.4 0.1 -2.6
H -1.9 -0.1 -0.7
H -0.7 1.8 0.6
H 0.8 0.6 2.3
H 1.5 0.8 0.7
H 0.2 -1.6 1.8
H 1.7 -1.5 0.7
H -0.9 -2.0 -0.1

Saddle point (Å), 242 kJ/mol above the start
F -0.4 2.3 -1.5
C -0.1 0.1 -1.5
C -1.1 0.1 -0.4
N -0.7 0.9 0.8
C 0.6 0.5 1.2
C 0.7 -1.0 0.8
N -0.2 -1.1 -0.4
H 0.8 0.6 -1.4
H -0.4 -0.2 -2.4
H -2.1 0.0 -0.6
H -0.7 1.8 0.4
H 0.8 0.6 2.2
H 1.4 1.0 0.6
H 0.3 -1.6 1.6
H 1.7 -1.4 0.6
H -0.7 -2.0 -0.6

Product (Å), -34 kJ/mol from the start
F -0.9 3.5 1.1
C -0.6 -0.7 -1.3
C -0.8 0.7 -0.8
N -0.2 1.2 0.2
C 0.8 0.4 0.9
C 0.7 -1.1 0.6
N 0.6 -1.3 -0.8
H -0.5 -0.6 -2.4
H -1.5 -1.3 -1.2
H -1.6 1.3 -1.2
H -0.6 2.7 0.8
H 0.7 0.5 2.0
H 1.8 0.7 0.6
H -0.2 -1.5 1.1
H 1.6 -1.6 1.0
H 0.7 -2.3 -1.1

Bond lengths, start to saddle to product (Å; atoms in order): F1–C2 1.39, 2.17, 4.88; C3–N7 1.46, 1.50, 2.42; N4–H11 1.01, 1.03, 1.65; F1–H11 2.47, 2.02, 0.95; C2–N7 2.41, 1.66, 1.45


C=C(O)OC(C)CC=S → CC1CCSCC(=O)O1

Start (Å)
C -0.3 -0.6 2.6
C -0.1 0.3 1.6
O 0.9 1.2 1.5
O -1.0 0.4 0.6
C -0.6 -0.2 -0.7
C -1.8 -0.1 -1.6
C 0.6 0.4 -1.3
C 1.9 -0.0 -0.7
S 2.3 -1.5 -0.4
H -1.2 -1.3 2.5
H 0.4 -0.7 3.4
H 1.5 1.0 2.3
H -0.4 -1.2 -0.5
H -2.0 1.0 -1.8
H -1.7 -0.6 -2.5
H -2.7 -0.5 -1.1
H 0.5 1.5 -1.2
H 0.6 0.2 -2.4
H 2.7 0.8 -0.7

Saddle point (Å), 116 kJ/mol above the start
C 0.2 -0.9 2.3
C -0.2 0.2 1.6
O 0.6 1.3 1.6
O -1.2 0.1 0.7
C -0.7 -0.2 -0.7
C -1.9 0.3 -1.6
C 0.6 0.4 -1.1
C 1.8 0.0 -0.2
S 1.7 -1.4 0.6
H -0.4 -1.8 2.3
H 0.9 -0.8 3.1
H 1.4 0.9 0.9
H -0.7 -1.3 -0.7
H -2.0 1.4 -1.5
H -1.7 -0.0 -2.6
H -2.8 -0.2 -1.2
H 0.5 1.5 -1.2
H 0.8 0.1 -2.1
H 2.7 0.5 -0.3

Product (Å), -164 kJ/mol from the start
C 0.3 -1.0 1.9
C -0.2 0.4 1.8
O -0.2 1.2 2.7
O -0.9 0.8 0.6
C -0.7 -0.0 -0.5
C -1.9 0.3 -1.4
C 0.6 0.3 -1.2
C 1.8 0.2 -0.2
S 1.8 -1.2 0.8
H -0.4 -1.7 1.6
H 0.6 -1.2 2.9
H 1.8 1.1 0.4
H -0.7 -1.1 -0.3
H -1.9 1.4 -1.7
H -1.8 -0.3 -2.4
H -2.8 0.0 -0.9
H 0.6 1.3 -1.7
H 0.8 -0.5 -2.0
H 2.7 0.2 -0.7

Changing bonds at start, saddle and product (Å; atoms numbered as listed): O3–H12 0.96, 1.14, 3.02; C1–S9 4.05, 2.35, 1.83; C8–H12 3.22, 1.45, 1.09